Isomers, calculated energies in kcal/mol (gas phase, electronic energies; best shapes found)

isomer,energy
C[C@@H]1[C@H]2PC[C@@]12F,0.0
CC1(F)C=C1CP,18.9 ± 0.5
CC1=CC1(F)CP,19.2 ± 0.5

isomer,energy
CC(F)CCl,0.0
CCC(F)Cl,0.0
CC(Cl)CF,1.2 ± 0.3

isomer,energy
FC(Cl)c1ccncc1,0.0
F[C@@H](Cl)[C@]12[C@@H]3[C@H]1N=C[C@@H]32,62.8 ± 0.7
FC(Cl)C1=C=CN=CC1,73.8 ± 0.7

isomer,energy
C[C@@H]1C[C@@](C)(N)SCC1=O,0.0
CC1=C(O)CSC(C)(N)C1,10.6 ± 0.7
C/C(N)=C\C(C)=C(\O)CS,23.5 ± 0.7
CSC(C)(N)CC(C)=C=O,27.3 ± 0.7

isomer,energy
C=C(F)C=C=NCC,0.0
C=CN=C=CC(C)F,1.7 ± 0.6
C/C(F)=C\C1=NC1C,4.1 ± 0.6
CC(C)(F)/C=C1C=N\1,20.4 ± 0.6

isomer,energy
C#CN(C=C)CCC#N,0.0
C#CN1C=C(N=C)CC1,9.9 ± 0.6
C#CN1CCC2=NCC21,27.7 ± 0.6
C=C=NCCC1=NC=C1,43.0 ± 0.6